Loss of acetone: 4 computed examples (gas phase, no zero-point energy; products apart; closed-shell steps only; machine-learned potential, ±1.6 kJ/mol)

reaction energy in kJ/mol
- C/C=C(\C)OC(C)(C)O → CC(C)=O.CCC(C)=O: -22
- C/C=C(\C)OC(C)(C)O → C/C=C(\C)O.CC(C)=O: 26
- C=C(C)O[C@@]1(C)C=N[C@H]1C → C=C1C=NC1C.CC(C)=O: 23
- C=C(OC(C)C)C(=O)OC → C=C=C(O)OC.CC(C)=O: 195